Isomers by computed energy, eV (electronic energies, gas phase; best shapes found)

CC[C@@]1(C)C[C@H](C)[C@@H](C=O)C1 < CC[C@]1(C)C/C(=C/O)[C@@H](C)C1 < C=C(CO)C(C)C/C(C)=C\C
0.00, 0.29 ± 0.02, 1.15 ± 0.02

C[C@]1(S)NC[C@@H]1C(N)=O < CN1[C@H](C(N)=O)[C@]1(C)S < C=NC(C)(S)/C=C(/N)O < C=[NH+]C(C)([S-])/C=C(/N)O < C=NC(C)(S)/C=C(/[NH-])[OH2+]
0.00, 0.41 ± 0.03, 0.67 ± 0.03, 1.27 ± 0.03, 3.31 ± 0.03

N=C1CC(N)=COC1O < NC1=COC(N)(C=O)C1 < N=C(C=O)CC(N)C=O < N[C@@]1(C=O)C[C@]1(N)C=O < NC(=C=O)C/C(N)=C\O < NC1=C[C@]2(N)O[C@H]1[C@@H]2O
0.00, 0.02 ± 0.03, 0.07 ± 0.03, 0.35 ± 0.03, 0.80 ± 0.03, 1.06 ± 0.03

C[C@H]1C[C@@H](Cl)CC[C@H]1N < CCCC(Cl)CCC=N < CCCC(Cl)C/C=C/N < CCCC(Cl)C/[C-]=C/[NH3+]
0.00, 0.76 ± 0.03, 0.82 ± 0.03, 3.76 ± 0.03

N#CC(=S)C=O < C1=C2SC2=NO1 < C1=NOC=[C-][S+]=1
0.00, 3.57 ± 0.02, 4.47 ± 0.03

CC(C)=C(O)C=O < CC(C)C(=O)C=O < CC/C=C(/O)C=O < C[C@H]1C[C@@]1(O)C=O < C=CC/C(O)=C/O < CC(C)C(O)=C=O < C=CC/C(O)=C\O ≈ CCCC(O)=C=O
0.00, 0.04 ± 0.01, 0.19 ± 0.01, 0.67 ± 0.01, 0.82 ± 0.01, 0.88 ± 0.01, 0.96 ± 0.01, 0.96 ± 0.01